Loss of hydrogen bromide: 12 computed examples (gas phase, electronic energies; closed-shell steps only; from a machine-learned potential, ±0.6 kcal/mol)

barrier in kcal/mol
C[C@@H]1C(=O)[C@@](F)(Br)CN=C1O → Br.CC1C(=O)C(F)=CN=C1O: 55
SC1(Br)CCNCC1 → Br.S=C1CCNCC1: 37
O=C(Br)NC1CC1=S → Br.O=C=NC1CC1=S: 36
C[C@@](N)(CO)[C@@H](O)Br → Br.CC(N)(C=O)CO: 35
NOC(=S)Br → Br.S=C1NO1: 53
C[C@@H]1C=C[C@]1(O)Br → Br.CC1C=CC1=O: 23
OCC1=NSS[C@@H](Br)N[C@@H]1S → Br.OCC1=NSSC=NC1S: 28
Br[C@@H]1C[C@@H]1Br → Br.BrC1=CC1: 95
C[C@@H]1CO[C@@](C)(Br)C1 → Br.C=C1CC(C)CO1: 28
O=S(=O)(O)CBr → Br.O=S1(=O)CO1: 60
C[C@@H](F)[C@@H]1C[C@@]1(Br)CCl → Br.C[C@@H](F)[C@@H]1C=C1CCl: 73
C[C@@H]1CC(=S)[C@](C)(N)[C@H]1Br → Br.CC1=CC(C)(N)C(=S)C1: 57